Calculated start, saddle point and product (electronic energies, gas phase; from a machine-learned potential, ±2 kJ/mol)

O=C1NCCC1OP → OC1=NCCC1OP ([1,3] hydrogen shift)

16
reactant, positions in Å
O -1.16 -1.54 1.26
C -0.40 -1.03 0.46
N 0.03 -1.57 -0.71
C 0.83 -0.68 -1.53
C 1.33 0.33 -0.49
C 0.22 0.37 0.54
O -0.76 1.32 0.12
P -1.91 1.87 1.16
H -0.39 -2.42 -1.05
H 1.64 -1.21 -2.01
H 0.22 -0.19 -2.29
H 2.24 -0.05 -0.02
H 1.53 1.31 -0.90
H 0.54 0.60 1.56
H -2.37 0.66 1.72
H -1.09 2.15 2.28

16
transition state, 220 kJ/mol above the reactant
O -1.24 -1.67 0.91
C -0.36 -0.96 0.30
N 0.03 -1.55 -0.78
C 0.91 -0.70 -1.58
C 1.33 0.39 -0.57
C 0.23 0.41 0.50
O -0.74 1.40 0.17
P -1.88 1.84 1.27
H -0.89 -2.33 -0.23
H 1.76 -1.26 -1.96
H 0.37 -0.29 -2.43
H 2.27 0.10 -0.10
H 1.45 1.37 -1.02
H 0.60 0.59 1.51
H -2.30 0.57 1.73
H -1.04 2.03 2.40

16
product, 50 kJ/mol relative to the reactant
O -1.17 -1.63 0.93
C -0.29 -1.04 0.09
N 0.11 -1.56 -0.99
C 1.02 -0.61 -1.63
C 1.37 0.45 -0.57
C 0.21 0.34 0.42
O -0.79 1.31 0.11
P -1.89 1.80 1.22
H -1.41 -2.47 0.52
H 1.91 -1.14 -1.99
H 0.52 -0.17 -2.50
H 2.29 0.18 -0.07
H 1.46 1.46 -0.96
H 0.51 0.45 1.47
H -2.34 0.56 1.72
H -1.03 2.00 2.34

Bond lengths, start to saddle to product (Å; atoms in order): N3–H9 1.00, 1.33, 2.33; O1–H9 2.59, 1.37, 0.97